Computed activation energies (electronic energies, gas phase; relative to separate molecules; closed-shell steps only)

COC1CCCN1O
- COC1CCC=N1.O: Ea = 58 ± 1 kcal/mol  (loss of water)
- COC1=NCCC1.O: Ea = 64 ± 1 kcal/mol  (loss of water)
- CCCC(N=O)OC: Ea = 104 ± 1 kcal/mol
CC/C=C(/N)C1=NC1CO
- C=O.CC/C=C(/N)C1C=N1: Ea = 60 ± 1 kcal/mol  (loss of formaldehyde)
- C/C=C/C(N)=C=NCCO: Ea = 65 ± 1 kcal/mol
- C=CO.CC/C=C(/N)C#N: Ea = 71 ± 1 kcal/mol
- CCC/C(N)=C1N=C/1CO: Ea = 80 ± 1 kcal/mol  ([1,5] hydrogen shift)
- C=C1N=C1/C(N)=C\CC.O: Ea = 83 ± 1 kcal/mol  (loss of water)
CCN(C#N)PC
- C=P.CCN=C=N: Ea = 51 ± 1 kcal/mol
- C=C.CPN=C=N: Ea = 55 ± 1 kcal/mol  (loss of ethylene)
- CCN(C#[NH+])[P-]C: Ea = 65 ± 2 kcal/mol  ([1,4] hydrogen shift)
- C=P.CCNC#N: Ea = 66 ± 1 kcal/mol
- CCN=C=NPC: Ea = 66 ± 1 kcal/mol  ([1,3] shift of a group)
- C=C.CPNC#N: Ea = 78 ± 1 kcal/mol  (loss of ethylene)
C#CC(CSC)N=O
- CSCC=C=CN=O: Ea = 28 ± 2 kcal/mol  ([1,3] shift of a group)
- CSCc1ccon1: Ea = 36 ± 1 kcal/mol
- C#C/C(CSC)=N/O: Ea = 61 ± 1 kcal/mol  ([1,3] hydrogen shift)
CCC(CC)=C(C)NS
- C/C=C(\CC)C(C)=N.S: Ea = 42 ± 1 kcal/mol  (loss of hydrogen sulfide)
- C/C=C(/CC)C(C)=N.S: Ea = 44 ± 2 kcal/mol  (loss of hydrogen sulfide)
- CCC(CC)/C(C)=N/S: Ea = 61 ± 1 kcal/mol  ([1,3] hydrogen shift)
- C.C=C(CC)/C(C)=N/S: Ea = 66 ± 1 kcal/mol  (loss of methane)
- C.C=C(CC)C(=C)NS: Ea = 77 ± 2 kcal/mol  (loss of methane)
NOCC(=O)O.NSC1=CCN1
- NOCC(O)(O)C1CN=C1SN: Ea = 24 ± 1 kcal/mol  (addition)
- NOCC(O)(O)NSC1=CCN1: Ea = 45 ± 1 kcal/mol  (addition)
C=C/C=C(\C)S.CC#C/C=C/N
- CC1=C(/C=C/N)CC=CC1(C)S: Ea = 34 ± 1 kcal/mol  ([4+2] cycloaddition)
C/C(CN=N)=C(\N)CC=O
- C=C(C)C(N)CC=O.N#N: Ea = 15 ± 1 kcal/mol  (loss of nitrogen)
- C=C(C[N-]N)C(=[NH2+])CC=O: Ea = 64 ± 1 kcal/mol  ([1,5] hydrogen shift)
- C/C(CN=N)=C(N)/C=C/O: Ea = 71 ± 1 kcal/mol  ([1,3] hydrogen shift)
- CC(CN=N)C(=N)CC=O: Ea = 72 ± 1 kcal/mol  ([1,3] hydrogen shift)